Calculated reactions and barriers (gas phase, no zero-point energy; products apart; closed-shell steps only; ±3 kJ/mol)

O=[C:1]1[CH2:2][CH2:3]/[C:4]1=C\Br>>O=[C:1]=[C:4]=CBr.[CH2:2]=[CH2:3]
broken C1–C2, C3–C4
ΔE +178 kJ/mol; Ea = 275 kJ/mol

O=[C:1]1[CH2:2]C/[C:3]1=C\Br>>O=[C:1]=[CH:2]C/[CH:3]=C\Br
broken C1–C3, C2–H4; formed C3–H4
ΔE +17 kJ/mol; Ea = 331 kJ/mol

Br/C=C1\C[CH2:2]C1=[O:1]>>Br/C=C1\C[CH:2]=C1[OH:1]
broken C2–H3; formed O1–H3
ΔE +60 kJ/mol; Ea = 349 kJ/mol

* * *

CC[C:2](C)(C=[CH2:1])[CH2:3]N=[CH2:4]>>CC/[C:2](C)=C\[CH2:1][CH2:4]N=[CH2:3]
broken C2–C3; formed C1–C4
ΔE -10 kJ/mol; Ea = 125 kJ/mol

C=C[C:1](CC)([CH3:2])[CH2:3]N=[CH2:4]>>C=C[C:1](CC)=[CH2:2].N(=[CH2:3])[CH3:4]
broken C1–C3, C2–H5; formed C4–H5
ΔE +86 kJ/mol; Ea = 240 kJ/mol

CCC(C)(C=[CH2:1])C[N:2]=[CH2:3]>>CCC1(C)C=[CH:1][CH2:3][NH:2]C1
broken C1–H4; formed C1–C3, N2–H4
ΔE -73 kJ/mol; Ea = 345 kJ/mol